Calculated barriers (electronic energies, gas phase; relative to separate molecules; from a machine-learned potential)

Reactant: O=NC1(F)CC(=S)O1
Product: O=[N+]=C(F)CC([O-])=S
Barrier: 35.4 ± 2.1 kcal/mol

Reactant: O=NC1(F)CC(=S)O1
Product: C=C=S.O=NC(=O)F
Barrier: 37.2 ± 0.6 kcal/mol

Reactant: O=NC1(F)CC(=S)O1
Product: C=C1OC(F)=NOS1
Barrier: 49.4 ± 2.1 kcal/mol

Reactant: O=NC1(F)CC(=S)O1
Product: O=NC1(F)C=C(S)O1
Barrier: 72.7 ± 0.6 kcal/mol

Reactant: CC1=CCC1C.FCC1=NNC1
Product: C[C@@H]1CC[C@@]1(C)[C@]1(CF)CN=N1
Barrier: 29.7 ± 0.8 kcal/mol

Reactant: CC1=CCC1C.FCC1=NNC1
Product: C[C@@H]1CC[C@@]1(C)N1NC=C1CF
Barrier: 36.1 ± 0.9 kcal/mol

Reactant: CC1=CCC1C.FCC1=NNC1
Product: CC1=C(C)[C@@H](N2NC[C@H]2CF)C1
Barrier: 41.9 ± 0.9 kcal/mol

Reactant: CC1=CCC1C.FCC1=NNC1
Product: C[C@@H]1CC[C@@]1(C)N1CC(CF)=N1
Barrier: 55.2 ± 0.9 kcal/mol

Reactant: CC1=CCC1C.FCC1=NNC1
Product: C[C@@H]1[C@H](C)C[C@H]1N1CC(CF)=N1
Barrier: 57.9 ± 0.8 kcal/mol